Isomers, calculated energies in kcal/mol (gas phase, electronic energies; best shapes found; ±0.8 kcal/mol)

| isomer | energy |
|---|---|
| CC(=O)OC1(F)C=C([O-])OC1=O | 0 |
| CC(=O)O/C(=C/C(=O)F)C(=O)[O-] | 1 |
| CC(=O)OC1=CC(=O)OC1([O-])F | 4 |

| isomer | energy |
|---|---|
| CCCC/C(Cl)=C(\O)C=N | 0 |
| CCCC/C(Cl)=C/C=N/O | 30 |
| CCCCC(Cl)=C=CNO | 62 |